Isomers, calculated energies in kcal/mol (gas phase, electronic energies; best shapes found; ±2 kcal/mol)

| isomer | energy |
|---|---|
| C=CC(=C=S)N=O | 0.0 |
| O=NC1=CCC1=S | 12.4 |
| [O-][N+]#CC1CC1=S | 16.9 |
| S=C1CC2ON=C12 | 33.2 |
| O=N[C@]12S[C@@]13C[C@@H]32 | 73.9 |